Computed reactions, easiest found (gas phase, electronic energies; products apart; ±0.6 kcal/mol)

From NCC1=CCC(O)(O)C1

| product | reaction energy (kcal/mol) | barrier (kcal/mol) |
|---|---|---|
| NCC1=CCC(=O)C1.O | 6.1 | 44.8 |
| C=C(CN)CCC(=O)O | -7.1 | 65.2 |
| C=CC(CN)CC(=O)O | -6.4 | 66.8 |
| NCC1=CC=C(O)C1.O | 15.8 | 68.0 |
| C/C(=C\CC(=O)O)CN | -8.1 | 74.8 |
| OC1(O)CCC2(CN2)C1 | 11.5 | 80.2 |